Calculated relative energies of isomers, kcal/mol (gas phase, electronic energies; best shapes found; from a machine-learned potential, ±0.6 kcal/mol)

| isomer | energy |
|---|---|
| O=C=C=C/C(S)=C(\O)S | 0.0 |
| O=C=C=CC(=S)C(O)S | 13.6 |
| O=C=C=C[C@@]1(S)S[C@@H]1O | 14.5 |